Lowest calculated barriers found (electronic energies, gas phase; reactants and products apart; ±0.5 kcal/mol)

Reactions of CCCCSC#N

| product | reaction energy (kcal/mol) | barrier (kcal/mol) | kind |
|---|---|---|---|
| C=CCC.N=C=S | +18.0 | 45.2 |  |
| C=CCC.N#CS | +26.4 | 65.2 |  |
| CCCCN=C=S | -3.5 | 65.4 | [1,3] shift of a group |
| CCCC1SC1=N | +15.3 | 104.3 |  |

Reactions of C#CC1=C(C)OO1.SC[C-]1C2O[S+]12

| product | reaction energy (kcal/mol) | barrier (kcal/mol) | kind |
|---|---|---|---|
| C[C@@]12OOC1=C=C[C@H]1OS[C@]12CS | -18.5 | 24.7 |  |
| C[C@@]12OOC1=C=C[C@@]1(CS)SO[C@H]12 | -20.9 | 27.9 |  |
| C[C@@]12OOC1=C=C[C@@H]1OS[C@@]12CS | -16.0 | 28.3 |  |
| C#C[C@@]1([C@H]2OS/C2=C\S)OO[C@H]1C | -23.9 | 36.4 |  |

Reactions of CC#COC(C)=N

| product | reaction energy (kcal/mol) | barrier (kcal/mol) | kind |
|---|---|---|---|
| CC#N.CC=C=O | -21.6 | 21.6 |  |
| C=C=N.CC=C=O | +6.3 | 45.7 |  |